[1,2] hydrogen shift, calculated barrier and reaction energy (electronic energies, gas phase; closed-shell steps only)

(barrier, reaction energy; kJ/mol)
BC1=NC(CN)OC1=O | Bc1[nH+]c(CN)oc1[O-] | 184 ± 3 | -42 ± 3
O/N=C/C1=C(Cl)[SiH2]NCC1 | O[N-]/C=C1\CC[NH+]=[SiH]C1Cl | 290 ± 9 | 191 ± 9
C=C1CC[C@@H](N2C[C@H]2N)[C@H]1C | C=C1CCC([NH+]2[CH-]C2N)C1C | 291 ± 3 | 194 ± 3
N/C=C1\C=NBSN1 | N/C=C1\[CH-][NH+]=BSN1 | 332 ± 9 | 182 ± 9
O=c1oscc1O | O=c1o[sH+][c-]c1O | 345 ± 2 | 252 ± 2
CNC(CO)CCl | C[NH2+][C-](CO)CCl | 348 ± 2 | 241 ± 2